Isomers, calculated energies in kcal/mol (electronic energies, gas phase; best shapes found; machine-learned potential, ±0.6 kcal/mol)

CC(C=O)CCC#N < CC1=COC(=N)CC1 < C/C(=C/O)CCC#N < CC1=COC(N)=CC1 < CC(=N)/C=C(/C)C=O < C/C(C=O)=C/CC=N < CC(C=O)CC=C=N
0, 4, 8, 10, 14, 20, 28